Isomers, calculated energies in kcal/mol (electronic energies, gas phase; best shapes found; from a machine-learned potential, ±0.6 kcal/mol)

CC(C)C(O)=C=C=S  0.0
CC(C)C(=O)C#CS  3.9
C[C@@H]1C[C@]1(O)C#CS  24.5

COCC(Cl)CCC[O-]  0.0
COC[C-](Cl)CCCO  11.7
COCC(Cl)C[CH-]CO  26.0

C[C@@H]1C[C@@H](Br)C=C1P  0.0
C[C@@H]1C[C@@H](Br)CC1=P  1.4
C[C@@H]1C[C@@H](Br)[C@H]2P[C@H]21  3.4
C[C@@H]1CC=C[C@@]1(P)Br  3.6
CCCC(Br)C=C=P  26.7

CN1CC[C@H]2[SiH2]O[C@@H](Cl)[C@H]21  0.0
CN1CC[C@@H]([SiH3])[C@H]1C(=O)Cl  26.1
C[NH+]1CC[C-]([SiH3])C1C(=O)Cl  73.8
CN(/C=C(\O)Cl)CCC=[SiH2]  79.3

C/C=C/C(C)=S=S  0.0
C/C=C(\S)C(C)=S  0.0
C/C=C\C(C)=S=S  4.2
CC=C=C(C)SS  15.6
CCC1=C(C)S1=S  27.3

C=C([O-])C(=[NH2+])NC  0.0
CNC(=N)C1CO1  6.4
CN/C(N)=C1/CO1  32.7